Isomers, calculated energies in kcal/mol (gas phase, no zero-point energy; best shapes found; ±0.6 kcal/mol)

C=C(C)/C(=C/S)NC  0.0
C=C(C)/C(C[S-])=[NH+]\C  12.2
C=C1CC1(CS)NC  25.4
C=C(C)/C(=C/[SH2+])[N-]C  48.7

CC([SiH3])C1=CCNCO1  0.0
C=C1NCO[C@H]1[C@@H](C)[SiH3]  6.7
C#C[C@@H](OCN)[C@@H](C)[SiH3]  33.5